Calculated reaction path (gas phase, electronic energies; ±0.06 eV)

CO[C@@H]1CC2=NO[C@@H]21 → COC(C=O)CC#N

15
reactant, positions in Å
C 0.34 -1.25 -1.62
O 0.68 -0.01 -1.03
C -0.33 0.50 -0.24
C 0.17 1.72 0.57
C 0.20 0.71 1.69
N 1.19 -0.13 1.91
O 0.36 -1.27 1.56
C -0.64 -0.35 1.11
H -0.54 -1.14 -2.27
H 1.19 -1.56 -2.21
H 0.13 -2.00 -0.85
H -1.26 0.66 -0.79
H -0.57 2.51 0.68
H 1.14 2.10 0.25
H -1.67 -0.65 1.29

15
transition state, 0.97 eV above the reactant
C 0.34 -1.24 -1.69
O 0.69 -0.03 -1.04
C -0.34 0.45 -0.25
C 0.15 1.68 0.57
C 0.30 0.66 1.69
N 1.32 0.15 2.27
O 0.18 -1.51 1.44
C -0.58 -0.36 1.11
H -0.53 -1.10 -2.33
H 1.20 -1.53 -2.29
H 0.13 -2.03 -0.96
H -1.26 0.60 -0.82
H -0.64 2.40 0.75
H 1.06 2.14 0.21
H -1.63 -0.44 1.40

15
product, -3.90 eV relative to the reactant
C 0.63 -1.20 -1.70
O 0.84 -0.22 -0.70
C -0.33 0.24 -0.11
C 0.02 1.50 0.69
C 0.93 1.20 1.80
N 1.63 0.98 2.69
O -0.68 -1.90 0.94
C -1.04 -0.76 0.78
H -0.06 -0.82 -2.46
H 1.60 -1.38 -2.16
H 0.24 -2.13 -1.28
H -1.07 0.54 -0.88
H -0.88 1.95 1.10
H 0.49 2.22 0.03
H -1.94 -0.37 1.29

Changing bonds at start, saddle and product (Å; atoms numbered as listed): C5-C8 1.48, 1.47, 2.96; N6-O7 1.46, 2.18, 4.08